Isomers by computed energy, kJ/mol (gas phase, electronic energies; best shapes found; ±3 kJ/mol)

| isomer | energy |
|---|---|
| OC1(C(F)(F)F)CC=CC1 | 0 |
| OC1(C(F)(F)F)C=CCC1 | 2 |
| FC(F)(F)C1=CCCCO1 | 26 |
| CC1CC=C(C(F)(F)F)O1 | 33 |
| FC(F)(F)C1CC=CCO1 | 37 |
| C=CCCC(=O)C(F)(F)F | 57 |
| C=CC/C=C(\O)C(F)(F)F | 83 |
| FC(F)=C1CCC(F)CO1 | 114 |
| C=CCOC(=C)C(F)(F)F | 143 |

---

| isomer | energy |
|---|---|
| CNC1(C)N=CNPN1 | 0 |
| C[NH2+]C1(C)N=CNP[N-]1 | 113 |
| CNC(C)(N=P)/N=C\N | 123 |